Computed reactions, easiest found (electronic energies, gas phase; relative to separate molecules; closed-shell steps only; from a machine-learned potential, ±0.02 eV)

Start: O.O=C/C=C/CCl
- O/C=C\C(O)CCl: barrier 1.22 eV; ΔE = -0.31 eV
- OC(O)/C=C/CCl: barrier 1.71 eV; ΔE = -0.31 eV
- O=CCC(O)CCl: barrier 2.20 eV; ΔE = -0.59 eV
- O=CC(O)CCCl: barrier 2.62 eV; ΔE = -0.59 eV

* * *

Start: C#CC/C=C/CCl.O
- C=C(O)C/C=C/CCl: barrier 2.31 eV; ΔE = -1.32 eV
- O/C=C/C/C=C/CCl: barrier 2.45 eV; ΔE = -1.13 eV
- C#CCC(O)CCCl: barrier 2.45 eV; ΔE = -0.66 eV
- C#CCCC(O)CCl: barrier 2.47 eV; ΔE = -0.68 eV

* * *

Start: Fc1ccc(/C=C/CCl)cc1.O
- OC(CCCl)c1ccc(F)cc1: barrier 2.53 eV; ΔE = -0.49 eV
- OC(CCl)Cc1ccc(F)cc1: barrier 2.55 eV; ΔE = -0.56 eV
- OC1C=C(F)C=C/C1=C/CCCl: barrier 2.90 eV; ΔE = 0.76 eV
- OC1(F)C=CC(/C=C/CCl)=CC1: barrier 3.08 eV; ΔE = 0.45 eV
- OC1CC(F)=CC=C1/C=C/CCl: barrier 3.16 eV; ΔE = 0.84 eV

* * *

Start: O.OC/C=C/CCl
- OCC(O)CCCl: barrier 2.27 eV; ΔE = -0.72 eV
- OCCC(O)CCl: barrier 2.47 eV; ΔE = -0.71 eV